Calculated reactions (gas phase, electronic energies; ±0.8 kcal/mol)

# CCC/N=C(/N)OCC

| product | barrier (kcal/mol) |
|---|---|
| CCCNC(=N)OCC | 46.9 |


# CCC1=C=C2CCC2NC1

| product | barrier (kcal/mol) |
|---|---|
| C=C(C#CCCC=N)CC | 27.7 |
| C=N.CCC#CC1=CCC1 | 37.4 |
| C=N[C@@H]1CC[C@H]1C#CCC | 51.2 |
| CCC1=C=CCC/C=N/C1 | 52.8 |


# C=C=C(C)OC(C)(N)C(=N)N

| product | barrier (kcal/mol) |
|---|---|
| C=C=C(C)O.CC(=N)C(=N)N | 47.4 |